Lowest calculated barriers found (electronic energies, gas phase; reactants and products apart; closed-shell steps only; machine-learned potential)

**CCC(=O)[C@](C)(O)[C@@H](C)CS**
* C/C=C\S.CC/C(O)=C(\C)O, activation energy 237 ± 3 kJ/mol; reaction energy 139 ± 3 kJ/mol
* CC.C[C@H]1CSC(=O)[C@]1(C)O, activation energy 287 ± 3 kJ/mol; reaction energy -19 ± 3 kJ/mol  (loss of ethane)
* CCC(=O)/C(C)=C(/C)CS.O, activation energy 298 ± 3 kJ/mol; reaction energy 53 ± 3 kJ/mol  (loss of water)
* CC(=O)C(C)CS.CCC=O, activation energy 390 ± 3 kJ/mol; reaction energy 62 ± 3 kJ/mol

* * *

**C=CN(C)C.CP(C)C1CO1**
* CN(C)/C=C/CC(O)P(C)C, activation energy 248 ± 3 kJ/mol; reaction energy -156 ± 3 kJ/mol
* C[C@H](N(C)C)[C@]1(P(C)C)CO1, activation energy 264 ± 3 kJ/mol; reaction energy -92 ± 3 kJ/mol  (addition)
* C[NH+](C)[CH-]CC1(P(C)C)CO1, activation energy 317 ± 3 kJ/mol; reaction energy 130 ± 3 kJ/mol  (addition)

* * *

**Cl.SC1CO1**
* OCC(S)Cl, activation energy 72 ± 2 kJ/mol; reaction energy -131 ± 1 kJ/mol
* OC(S)CCl, activation energy 139 ± 2 kJ/mol; reaction energy -138 ± 1 kJ/mol
* COC(S)Cl, activation energy 187 ± 1 kJ/mol; reaction energy -86 ± 2 kJ/mol